Calculated reactions (electronic energies, gas phase; ±4 kJ/mol)

reaction, barrier (kJ/mol)
C[C@H]1C[C@@H]1[CH+]c1ccc(Cl)cc1 >> C=C.C=C[CH+]c1ccc(Cl)cc1  190